Lowest calculated barriers found (electronic energies, gas phase; relative to separate molecules; products apart, ions in contact; closed-shell steps only; from a machine-learned potential)

Reactant: CC1(CC(O)O)CC1
Product: CC1(CC=O)CC1.O
Barrier: 196 ± 1 kJ/mol
Reaction energy: 42 ± 1 kJ/mol

Reactant: CC1(CC(O)O)CC1
Product: CC1(/C=C/O)CC1.O
Barrier: 290 ± 1 kJ/mol
Reaction energy: 76 ± 1 kJ/mol

Reactant: CC1(CC(O)O)CC1
Product: C=C(CC)CC(O)O
Barrier: 325 ± 8 kJ/mol
Reaction energy: -26 ± 1 kJ/mol

Reactant: CC1(CC(O)O)CC1
Product: CC1(C)CC1.O=CO
Barrier: 346 ± 1 kJ/mol
Reaction energy: 1 ± 1 kJ/mol

Reactant: C[C@@]1(Br)C[C@@H](F)C(=S)O1
Product: CC(=O)CC(F)C(=S)Br
Barrier: 158 ± 3 kJ/mol
Reaction energy: 35 ± 3 kJ/mol

Reactant: C[C@@]1(Br)C[C@@H](F)C(=S)O1
Product: Br.C=C1CC(F)C(=S)O1
Barrier: 167 ± 3 kJ/mol
Reaction energy: 93 ± 3 kJ/mol

Reactant: C[C@@]1(Br)C[C@@H](F)C(=S)O1
Product: C=C(Br)CC(F)C(=O)S
Barrier: 233 ± 3 kJ/mol
Reaction energy: 30 ± 3 kJ/mol

Reactant: C[C@@]1(Br)C[C@@H](F)C(=S)O1
Product: CC1(Br)C=CC(=S)O1.F
Barrier: 258 ± 3 kJ/mol
Reaction energy: 24 ± 3 kJ/mol

Reactant: C[C@@]1(Br)C[C@@H](F)C(=S)O1
Product: C=C(Br)CC(F)C(O)=S
Barrier: 259 ± 3 kJ/mol
Reaction energy: 46 ± 3 kJ/mol

Reactant: C[C@@]1(Br)C[C@@H](F)C(=S)O1
Product: F[C@@H]1C[C@@H](CBr)OC1=S
Barrier: 292 ± 3 kJ/mol
Reaction energy: 12 ± 3 kJ/mol

Reactant: C[C@@]1(Br)C[C@@H](F)C(=S)O1
Product: CC1(Br)CC(F)=C(S)O1
Barrier: 313 ± 3 kJ/mol
Reaction energy: 61 ± 3 kJ/mol

Reactant: C=C=Cc1cccs1.NN
Product: C=C/C=C1\C=CC=[S+]1.[NH-]N
Barrier: 159 ± 9 kJ/mol
Reaction energy: 69 ± 9 kJ/mol

Reactant: CC(N)C1=COC1
Product: C=C(C=O)C(C)N
Barrier: 118 ± 2 kJ/mol
Reaction energy: -120 ± 2 kJ/mol

Reactant: CC(N)C1=COC1
Product: C#CC(C)N.C=O
Barrier: 335 ± 2 kJ/mol
Reaction energy: 78 ± 2 kJ/mol

Reactant: CC(N)C1=COC1
Product: CC1NC12COC2
Barrier: 352 ± 2 kJ/mol
Reaction energy: 32 ± 2 kJ/mol

Reactant: FCC1=NCCC([SiH3])C1
Product: F/C=C1\CC([SiH3])CCN1
Barrier: 269 ± 3 kJ/mol
Reaction energy: 26 ± 3 kJ/mol

Reactant: FCC1=NCCC([SiH3])C1
Product: FC[C@@H]1C[C@@H]2CCN1[SiH2]2
Barrier: 284 ± 3 kJ/mol
Reaction energy: -31 ± 3 kJ/mol

Reactant: FCC1=NCCC([SiH3])C1
Product: CC1=NCCC([SiH2]F)C1
Barrier: 314 ± 3 kJ/mol
Reaction energy: -229 ± 3 kJ/mol

Reactant: FCC1=NCCC([SiH3])C1
Product: C=C(CF)NCCC=[SiH2]
Barrier: 349 ± 3 kJ/mol
Reaction energy: 169 ± 3 kJ/mol

Reactant: FCC1=NCCC([SiH3])C1
Product: C=NC(CF)CC(=C)[SiH3]
Barrier: 353 ± 3 kJ/mol
Reaction energy: 97 ± 3 kJ/mol

Reactant: FCC1=NCCC([SiH3])C1
Product: C=C1CC([SiH3])CC=N1.F
Barrier: 361 ± 3 kJ/mol
Reaction energy: 38 ± 3 kJ/mol

Reactant: FCC1=NCCC([SiH3])C1
Product: C=N/C(=C\C(C)[SiH3])CF
Barrier: 451 ± 3 kJ/mol
Reaction energy: 91 ± 3 kJ/mol

Reactant: C=C=Cc1cccs1.S
Product: C=C/C=C1/SC=CC1S
Barrier: 117 ± 9 kJ/mol
Reaction energy: -59 ± 3 kJ/mol

Reactant: C=C=Cc1cccs1.S
Product: C=C(S)/C=C1\CC=CS1
Barrier: 151 ± 3 kJ/mol
Reaction energy: -57 ± 3 kJ/mol

Reactant: C=C=Cc1cccs1.S
Product: C=C=CC1=CC(S)CS1
Barrier: 195 ± 9 kJ/mol
Reaction energy: -10 ± 3 kJ/mol

Reactant: C=C=Cc1cccs1.S
Product: C/C(S)=C\c1cccs1
Barrier: 206 ± 3 kJ/mol
Reaction energy: -144 ± 3 kJ/mol

Reactant: C=C=Cc1cccs1.S
Product: C=C(S)Cc1cccs1
Barrier: 224 ± 3 kJ/mol
Reaction energy: -133 ± 3 kJ/mol

Reactant: C=C=Cc1cccs1.S
Product: C=C=CC1=CCC(S)S1
Barrier: 225 ± 3 kJ/mol
Reaction energy: 0 ± 3 kJ/mol

Reactant: COC(=O)C(C)O
Product: CO[C@@]1(O)O[C@H]1C
Barrier: 235 ± 1 kJ/mol
Reaction energy: 137 ± 1 kJ/mol

Reactant: COC(=O)C(C)O
Product: CC=O.CO.[C-]#[O+]
Barrier: 252 ± 1 kJ/mol
Reaction energy: 138 ± 1 kJ/mol

Reactant: COC(=O)C(C)O
Product: C=CC(=O)OC.O
Barrier: 307 ± 1 kJ/mol
Reaction energy: 62 ± 1 kJ/mol

Reactant: COC(=O)C(C)O
Product: CO/C(O)=C(/C)O
Barrier: 339 ± 1 kJ/mol
Reaction energy: 123 ± 1 kJ/mol

Reactant: COC(=O)C(C)O
Product: COC(=O)C(C)=O.[H][H]
Barrier: 405 ± 1 kJ/mol
Reaction energy: 119 ± 1 kJ/mol

Reactant: COC(=O)C(C)O
Product: C=O.CC(O)[C]O
Barrier: 451 ± 1 kJ/mol
Reaction energy: 358 ± 1 kJ/mol

Reactant: O=C(Br)N1OC2=COC21
Product: O=CC1=CN(C(=O)Br)O1
Barrier: 41 ± 3 kJ/mol
Reaction energy: -250 ± 3 kJ/mol

Reactant: O=C(Br)N1OC2=COC21
Product: O=C=CO/C=N\C(=O)Br
Barrier: 48 ± 9 kJ/mol
Reaction energy: -404 ± 3 kJ/mol

Reactant: C#CCC(O)COC(C)=O
Product: C#CC[C@@H]1CO[C@](C)(O)O1
Barrier: 192 ± 2 kJ/mol
Reaction energy: 27 ± 2 kJ/mol

Reactant: C#CCC(O)COC(C)=O
Product: C#CCC(=C)O.CC(=O)O
Barrier: 247 ± 2 kJ/mol
Reaction energy: 51 ± 2 kJ/mol

Reactant: C#CCC(O)COC(C)=O
Product: C[C@@]1(O)C=C=C[C@H](O)CO1
Barrier: 261 ± 2 kJ/mol
Reaction energy: 94 ± 2 kJ/mol

Reactant: C#CCC(O)COC(C)=O
Product: C=C=C.CC(=O)O/C=C\O
Barrier: 277 ± 2 kJ/mol
Reaction energy: 104 ± 2 kJ/mol

Reactant: C#CCC(O)COC(C)=O
Product: C#CC/C=C/OC(C)=O.O
Barrier: 303 ± 2 kJ/mol
Reaction energy: 68 ± 2 kJ/mol

Reactant: C#CCC(O)COC(C)=O
Product: C#CC.CC(=O)OCC=O
Barrier: 385 ± 2 kJ/mol
Reaction energy: 72 ± 2 kJ/mol

Reactant: C#CCC(O)COC(C)=O
Product: C#CCC=O.COC(C)=O
Barrier: 414 ± 2 kJ/mol
Reaction energy: 80 ± 2 kJ/mol

Reactant: C=C=C.CC(=O)O
Product: C=C(C)OC(C)=O
Barrier: 135 ± 1 kJ/mol
Reaction energy: -117 ± 1 kJ/mol

Reactant: C=C=C.CC(=O)O
Product: C=CCOC(C)=O
Barrier: 170 ± 1 kJ/mol
Reaction energy: -103 ± 1 kJ/mol

Reactant: C=C=C.CC(=O)O
Product: C#CCC(C)(O)O
Barrier: 177 ± 2 kJ/mol
Reaction energy: 1 ± 1 kJ/mol

Reactant: C=C=C.CC(=O)O
Product: C=C(C)OC(=C)O
Barrier: 199 ± 1 kJ/mol
Reaction energy: -10 ± 1 kJ/mol

Reactant: C=C=C.CC(=O)O
Product: C=CCOC(=C)O
Barrier: 209 ± 1 kJ/mol
Reaction energy: 6 ± 1 kJ/mol

Reactant: C=C=C[SiH3].C=[N+](C)[O-]
Product: C=C1CN(C)OC1[SiH3]
Barrier: 45 ± 2 kJ/mol
Reaction energy: -151 ± 2 kJ/mol

Reactant: C=C=C[SiH3].C=[N+](C)[O-]
Product: C=C1ON(C)CC1[SiH3]
Barrier: 52 ± 2 kJ/mol
Reaction energy: -181 ± 2 kJ/mol

Reactant: C=C=C[SiH3].C=[N+](C)[O-]
Product: CN1CC/C(=C/[SiH3])O1
Barrier: 62 ± 2 kJ/mol
Reaction energy: -196 ± 2 kJ/mol

Reactant: C=C=C[SiH3].C=[N+](C)[O-]
Product: CN1C/C(=C/[SiH3])CO1
Barrier: 63 ± 2 kJ/mol
Reaction energy: -162 ± 2 kJ/mol

Reactant: C=C=C[SiH3].C=[N+](C)[O-]
Product: CN1C/C(=C\[SiH3])CO1
Barrier: 72 ± 2 kJ/mol
Reaction energy: -162 ± 3 kJ/mol

Reactant: C=C=C[SiH3].C=[N+](C)[O-]
Product: C=C=C([SiH3])CN(C)O
Barrier: 128 ± 2 kJ/mol
Reaction energy: -89 ± 2 kJ/mol

Reactant: C=C=C[SiH3].C=[N+](C)[O-]
Product: C[N+](C)([O-])CC#C[SiH3]
Barrier: 147 ± 9 kJ/mol
Reaction energy: -31 ± 2 kJ/mol

Reactant: C=C=C[SiH3].C=[N+](C)[O-]
Product: C=C=C.[CH]N(C)O[SiH3]
Barrier: 197 ± 2 kJ/mol
Reaction energy: 44 ± 2 kJ/mol

Reactant: C=C=Cc1ccco1.O
Product: C/C(O)=C/c1ccco1
Barrier: 210 ± 2 kJ/mol
Reaction energy: -150 ± 2 kJ/mol

Reactant: C=C=Cc1ccco1.O
Product: C=C(O)Cc1ccco1
Barrier: 221 ± 2 kJ/mol
Reaction energy: -114 ± 2 kJ/mol

Reactant: C=C=Cc1ccco1.O
Product: C=C/C=C1/OC=CC1O
Barrier: 224 ± 8 kJ/mol
Reaction energy: -39 ± 2 kJ/mol

Reactant: C=C=Cc1ccco1.O
Product: C/C(O)=C\c1ccco1
Barrier: 225 ± 2 kJ/mol
Reaction energy: -129 ± 2 kJ/mol

Reactant: C=C=Cc1ccco1.O
Product: OC/C=C/c1ccco1
Barrier: 239 ± 2 kJ/mol
Reaction energy: -101 ± 2 kJ/mol

Reactant: C=C=Cc1ccco1.O
Product: C=CC(O)c1ccco1
Barrier: 244 ± 2 kJ/mol
Reaction energy: -83 ± 2 kJ/mol